[1,5] hydrogen shift, calculated barrier (gas phase, electronic energies; closed-shell steps only)

barrier in kcal/mol
C=C=C/C(C)=C/C → C=C/C=C(/C)C=C: 70 ± 1
CCNC(=O)C#CN → CCNC(O)=C=C=N: 42 ± 1
C/N=C(/COC)C1=CC1 → C=NC(COC)=C1CC1: 34 ± 1
CBC(=C=CN)NN → C/[BH-]=C(\C#CN)N[NH3+]: 50 ± 1
[BH3-][n+]1ccccc1C=C → BN1C=CC=C/C1=C/C: 26 ± 1
COC(=O)/C=C\S → CO/C(O)=C/C=S: 9 ± 1
OC1=CC=C=C1 → OC1=C=CC=C1: 59 ± 2
CCCC1=C(N=C=O)C1S → CCCC1=C(S)C/1=N\C=O: 63 ± 1
O=C(/C=C/CCl)OCF → O/C(=C\C=C\Cl)OCF: 78 ± 1
N#CCOC(=O)/C=C/CF → N#CCO/C(O)=C/C=C\F: 78 ± 1
O=C(/C=C/CO)OC[SiH3] → O/C=C/C=C(\O)OC[SiH3]: 74 ± 1
CC1=C(C(=S)S)OCS1 → C=C1SCOC1=C(S)S: 29 ± 1
CC/N=N\C#CC(C)Br → C/C=N/N=C=CC(C)Br: 40 ± 1
C=C=C=C1CCSC1 → CC#CC1=CCSC1: 59 ± 1
C=CC1=C(N(C)CC)C1 → C/C=C1C=C/1N(C)CC: 83 ± 1
COC(=O)/C=C/CCl → CO/C(O)=C\C=C/Cl: 93 ± 1
C/C(N)=C(/C=N)C=O → C=C(N)/C(C=N)=C\O: 26 ± 1
C=C1CC(N)=CC(=O)O1 → C=C1C=C(N)C=C(O)O1: 93 ± 1
CC#CN(CC=N)N=O → C=C=C=[N+](CC=N)N[O-]: 72 ± 1
C=C(CO)/C(CBr)=C(\C)CC → C=C(CC)/C(CBr)=C(\C)CO: 42 ± 1
C/C(N)=N/C1=CCO1 → CC(=N)/N=C1\CCO1: 24 ± 1
CC1=NC=CCN1 → CC1N=CC=CN1: 56 ± 1
C#CCC(=C/C)/C=N/CC → C#CC/C(C=C)=C/NCC: 36 ± 1
COC(=O)/C=C/C(C)C → CO/C(O)=C/C=C(C)C: 73 ± 1